Computed reactions, easiest found (gas phase, electronic energies; relative to the pair in contact; products in contact; ±3 kJ/mol)

C[S-].O=[N+]([O-])c1ccc[nH]1

| product | barrier (kJ/mol) | reaction energy (kJ/mol) | kind |
|---|---|---|---|
| CS.[O-][N+]([O-])=C1C=CC=N1 | 4 | -15 | hydrogen transfer between molecules |
| CSC1C=CC(=[N+]([O-])[O-])N1 | 69 | 55 | addition |

---

C=C(C)c1ccc[nH]1.[NH4+]

| product | barrier (kJ/mol) | reaction energy (kJ/mol) | kind |
|---|---|---|---|
| C=C(C)C1=[NH+]C=CC1.N | 42 | 19 | hydrogen transfer between molecules |

---

C=[OH+].FC(F)(F)c1ccc[nH]1

| product | barrier (kJ/mol) | reaction energy (kJ/mol) | kind |
|---|---|---|---|
| FC(F)=C1C=CC=[NH+]1.OCF | 7 | -98 | halogen transfer |